Calculated start, saddle point and product (gas phase, no zero-point energy; from a machine-learned potential, ±1.2 kcal/mol)

CCC1=C([SiH3])C1 → CCC(C)=C=[SiH2]

Reactant (Å):
C -0.387 0.541 -2.082
C 0.316 -0.703 -1.556
C 0.398 -0.728 -0.084
C 0.119 -0.157 1.055
Si -0.587 1.199 2.055
C 0.890 -1.485 1.097
H -0.447 0.525 -3.168
H -1.399 0.607 -1.684
H 0.149 1.441 -1.782
H 1.329 -0.776 -1.960
H -0.199 -1.608 -1.887
H -1.671 0.685 2.915
H -1.123 2.254 1.175
H 0.462 1.772 2.921
H 1.946 -1.466 1.345
H 0.369 -2.384 1.414

Transition state (Å), 64.3 kcal/mol above it:
C -0.970 -0.137 -2.074
C 0.032 -0.866 -1.195
C 0.048 -0.389 0.246
C -0.903 0.405 0.786
Si -0.090 1.592 1.868
C 1.144 -0.908 1.070
H -0.925 -0.510 -3.096
H -1.981 -0.275 -1.698
H -0.763 0.932 -2.089
H 1.047 -0.741 -1.583
H -0.164 -1.940 -1.207
H -0.770 2.123 3.069
H 0.505 2.712 1.109
H 1.148 0.520 1.981
H 0.885 -1.333 2.031
H 1.924 -1.470 0.556

Product (Å), at -0.3 kcal/mol:
C -1.198 -0.024 -1.656
C -0.086 -0.853 -1.043
C 0.465 -0.338 0.265
C 0.050 0.778 0.833
Si -0.468 2.190 1.587
C 1.536 -1.195 0.886
H -1.551 -0.480 -2.579
H -2.039 0.063 -0.970
H -0.853 0.985 -1.880
H 0.752 -0.937 -1.742
H -0.428 -1.879 -0.875
H -1.581 2.185 2.541
H 0.153 3.488 1.311
H 1.893 -0.766 1.818
H 1.146 -2.196 1.081
H 2.377 -1.305 0.198

Bond lengths, start to saddle to product (Å; atoms in order): C4–C6 1.54, 2.45, 2.47; Si5–H14 1.48, 1.64, 3.79; C6–H14 3.76, 1.69, 1.09